Computed reactions and their energies (gas phase, electronic energies; reactants and products apart; closed-shell steps only; ±0.7 kcal/mol)

{
  "reactant": "C=C(F)OC1NP1",
  "reactions_kcal_mol": [
    {
      "product": "C1=NP1.CC(=O)F",
      "reaction_energy": -7.7
    },
    {
      "product": "C=C(F)O/C=[NH+]\\[PH-]",
      "reaction_energy": 14.3,
      "type": "ring opening"
    },
    {
      "product": "N=CPCC(=O)F",
      "reaction_energy": -36.2
    },
    {
      "product": "C1=PN1.CC(=O)F",
      "reaction_energy": 10.0
    },
    {
      "product": "C1=NP1.C=C(O)F",
      "reaction_energy": 17.4
    }
  ]
}


{
  "reactant": "CS/N=C(\\F)CCC#N",
  "reactions_kcal_mol": [
    {
      "product": "CSN=C=CCC#N.F",
      "reaction_energy": 31.7,
      "type": "loss of hydrogen fluoride"
    },
    {
      "product": "CSN/C(F)=C/CC#N",
      "reaction_energy": 13.1,
      "type": "[1,3] hydrogen shift"
    },
    {
      "product": "[CH2-][SH+]/N=C(\\F)CCC#N",
      "reaction_energy": 54.3,
      "type": "[1,2] hydrogen shift"
    },
    {
      "product": "CS/N=C(\\F)CC=C=N",
      "reaction_energy": 27.0
    }
  ]
}


{
  "reactant": "C#CSC(C)O.Clc1ncno1",
  "reactions_kcal_mol": [
    {
      "product": "C[C@H](O)SC1=C[C@]2(Cl)N=CN1O2",
      "reaction_energy": 3.6,
      "type": "[4+2] cycloaddition"
    },
    {
      "product": "C[C@H](O)SC1=CN2C=N[C@]1(Cl)O2",
      "reaction_energy": 2.7,
      "type": "[4+2] cycloaddition"
    },
    {
      "product": "C[C@H](O)SC1=CN2C=N[C@@]1(Cl)O2",
      "reaction_energy": 4.5,
      "type": "[4+2] cycloaddition"
    },
    {
      "product": "C#CS[C@H](C)O[C@]1(Cl)NC=NO1",
      "reaction_energy": -1.4,
      "type": "addition"
    },
    {
      "product": "C#CS[C@H](C)O[C@H]1N=C(Cl)ON1",
      "reaction_energy": 7.7,
      "type": "addition"
    }
  ]
}


{
  "reactant": "C#C[C@H]1CCN(N)[C@H](C)N1",
  "reactions_kcal_mol": [
    {
      "product": "C#CC(N)CCN(N)C=C",
      "reaction_energy": 15.7
    }
  ]
}


{
  "reactant": "COC(S)CSC",
  "reactions_kcal_mol": [
    {
      "product": "CO.CSCC=S",
      "reaction_energy": 15.5,
      "type": "loss of methanol"
    },
    {
      "product": "CO/C=C/SC.S",
      "reaction_energy": 18.2,
      "type": "loss of hydrogen sulfide"
    },
    {
      "product": "CO.CS/C=C/S",
      "reaction_energy": 16.1,
      "type": "loss of methanol"
    },
    {
      "product": "COC=S.CSC",
      "reaction_energy": 9.5
    },
    {
      "product": "COC(=S)CSC.[H][H]",
      "reaction_energy": 17.4,
      "type": "loss of hydrogen"
    }
  ]
}


{
  "reactant": "C/C=C\\[C@H]1/C(=N/O)C[C@H]1C",
  "reactions_kcal_mol": [
    {
      "product": "C=CCC(/C=C/CC)=N\\O",
      "reaction_energy": -6.4
    },
    {
      "product": "C/C=C\\[C@@H](C#N)[C@H](C)CO",
      "reaction_energy": -43.9
    }
  ]
}


{
  "reactant": "C=C1OCCC=[O+][SiH-]1",
  "reactions_kcal_mol": [
    {
      "product": "CC1=[SiH]OC=CCO1",
      "reaction_energy": -25.6,
      "type": "[1,5] hydrogen shift"
    }
  ]
}


{
  "reactant": "CCC(N)(O)N(C)CNO",
  "reactions_kcal_mol": [
    {
      "product": "CCC(=O)N(C)CNO.N",
      "reaction_energy": -5.8,
      "type": "loss of ammonia"
    },
    {
      "product": "CCC(=N)N(C)CNO.O",
      "reaction_energy": 3.8,
      "type": "loss of water"
    },
    {
      "product": "CCC(N)=O.CNCNO",
      "reaction_energy": -4.2
    },
    {
      "product": "C/C=C(\\N)N(C)CNO.O",
      "reaction_energy": 15.6,
      "type": "loss of water"
    },
    {
      "product": "CCC(=N)O.CNCNO",
      "reaction_energy": 7.0
    },
    {
      "product": "CCC(N)(O)N(C)C[NH2+][O-]",
      "reaction_energy": 11.9
    },
    {
      "product": "C/N=C/N.CCC(=N)O.O",
      "reaction_energy": -29.4
    },
    {
      "product": "C/C=C(/O)N(C)CNO.N",
      "reaction_energy": 19.6,
      "type": "loss of ammonia"
    },
    {
      "product": "CC.CN(CNO)C(=N)O",
      "reaction_energy": 4.0,
      "type": "loss of ethane"
    }
  ]
}